Substituent effects on [R]C1=CC(=O)C=CC1=O with chloride, calculated (electronic energies, gas phase; relative to the pair in contact; closed-shell steps only; lowest routes found; machine-learned potential, ±0.7 kcal/mol)

R = hydroxy: O=C1C=CC(=O)C(O)=C1.[Cl-] → O=C=C/C=C([O-])\C(O)=C/Cl

barrier relative to R = H, reaction energy (kcal/mol)
- vinyl  -4  +54
- chloro  -3  +54
- hydroxy  -6  +52
- amino  +11  +71
- propargyl  0  +54
- H  0  +55
(R = H: 72 kcal/mol)